Easiest reactions found, calculated (electronic energies, gas phase; reactants and products apart; closed-shell steps only)

# C/C=C1/OCCOP1Br

| product | barrier (kcal/mol) | reaction energy (kcal/mol) | kind |
|---|---|---|---|
| Br.C=CC1=POCCO1 | 49.3 ± 0.7 | 34.9 ± 0.7 | loss of hydrogen bromide |
| C=COP(Br)C(=O)CC | 62.2 ± 0.6 | 2.6 ± 0.6 |  |
| C=COP(Br)/C(O)=C\C | 77.8 ± 0.6 | 9.2 ± 0.6 |  |
| C=CO/C(=C/C)P(O)Br | 77.9 ± 0.7 | 7.4 ± 0.6 |  |
| CC#CP(Br)OCCO | 81.4 ± 0.6 | 18.7 ± 0.6 |  |
| C/C=C1/OC(C)OP1Br | 86.3 ± 0.6 | -11.8 ± 0.6 |  |
| C=C/C(OCCO)=P/Br | 90.7 ± 0.6 | 31.0 ± 0.6 |  |


# CONC(F)NS

| product | barrier (kcal/mol) | reaction energy (kcal/mol) | kind |
|---|---|---|---|
| CON/C=N/S.F | 36.5 ± 0.5 | 12.9 ± 0.5 | loss of hydrogen fluoride |
| CON/C=N\S.F | 37.1 ± 0.5 | 12.3 ± 0.5 | loss of hydrogen fluoride |
| CO/N=C/NS.F | 40.1 ± 0.5 | 7.4 ± 0.5 | loss of hydrogen fluoride |
| CO.N=C(F)NS | 69.1 ± 0.5 | -26.1 ± 0.5 | loss of methanol |


# C=C(Cl)C(Br)C(CC)CC

| product | barrier (kcal/mol) | reaction energy (kcal/mol) | kind |
|---|---|---|---|
| Br.C=C(Cl)C=C(CC)CC | 53.0 ± 0.7 | 15.8 ± 0.7 | loss of hydrogen bromide |
| C/C(Cl)=C/Br.C/C=C\CC | 60.1 ± 0.7 | 22.8 ± 0.7 |  |
| C=C=C(Br)C(CC)CC.Cl | 73.0 ± 0.7 | 27.8 ± 0.7 | loss of hydrogen chloride |
| CCC(CC)C(Br)/C=C\Cl | 98.4 ± 0.8 | 0.6 ± 0.7 |  |
| CC[C@@H]1[C@@H](C)[C@@](C)(Cl)[C@@H]1Br | 98.7 ± 0.7 | -5.7 ± 0.7 |  |


# C[C@H]1C[C@](C)(/N=C/S)C1

| product | barrier (kcal/mol) | reaction energy (kcal/mol) | kind |
|---|---|---|---|
| C[C@H]1C[C@](C)(NC=S)C1 | 27.0 ± 0.6 | -11.4 ± 0.6 | [1,3] hydrogen shift |


# C[C@@]1(CCl)C[C@H]2O[C@H]21

| product | barrier (kcal/mol) | reaction energy (kcal/mol) | kind |
|---|---|---|---|
| C[C@@]1(CCl)C[C@@H]1C=O | 46.7 ± 0.6 | -24.5 ± 0.6 |  |
| CC1(CCl)[CH-][O+]=CC1 | 47.7 ± 2.1 | 19.2 ± 0.6 | ring opening |
| C[C@]1(Cl)C[C@@H]2O[C@@H]2C1 | 61.4 ± 0.6 | -25.9 ± 0.6 |  |
| C[C@@]1(CCl)C=C[C@H]1O | 66.3 ± 0.6 | -10.2 ± 0.6 |  |


# C=C(C)[C@@H](CN)C1=C(N)[Si@H]1C

| product | barrier (kcal/mol) | reaction energy (kcal/mol) | kind |
|---|---|---|---|
| C=C(C)[C@@H](CN)[C@H]1C(=N)[Si@H]1C | 45.9 ± 0.8 | 14.3 ± 0.8 |  |
| C=C(C)C(CN)C(=C=N)[SiH2]C | 75.0 ± 0.8 | -5.0 ± 0.8 |  |
| C=C(C)[C@H]1CN[C@@]12[C@@H](N)[Si@H]2C | 104.3 ± 0.8 | 23.8 ± 0.8 |  |


# CC(=S)[C@@]12C[C@@H]1P2S

| product | barrier (kcal/mol) | reaction energy (kcal/mol) | kind |
|---|---|---|---|
| C=C(/C=P/S)C(C)=S | 37.8 ± 0.6 | -11.8 ± 0.6 |  |
| CC(=S)[C@H]1C[C@@H]1P=S | 39.3 ± 0.6 | -15.9 ± 0.6 |  |
| CC(=S)C1(P=S)CC1 | 41.1 ± 0.6 | -13.4 ± 0.6 |  |


# CCBC#CC(C)(F)CCl

| product | barrier (kcal/mol) | reaction energy (kcal/mol) | kind |
|---|---|---|---|
| C=C(C#CBCC)CCl.F | 60.0 ± 0.7 | 12.0 ± 0.7 | loss of hydrogen fluoride |
| CCB1C=C1C(C)(F)CCl | 60.2 ± 0.7 | -9.5 ± 0.7 |  |
| CCBC#C/C(C)=C\Cl.F | 61.7 ± 0.7 | 9.4 ± 0.7 | loss of hydrogen fluoride |
| C#CBCC.C=C(F)CCl | 106.9 ± 0.7 | 29.6 ± 0.7 |  |


# C/C=C(F)/C(CC)=N\O

| product | barrier (kcal/mol) | reaction energy (kcal/mol) | kind |
|---|---|---|---|
| CC=C=C(CC)N=O.F | 54.4 ± 0.6 | 37.9 ± 0.6 | loss of hydrogen fluoride |
| C/C=C(/O)F.CCC#N | 69.6 ± 2.1 | -23.6 ± 0.6 |  |


# C=C1N=C(Cl)C1(C#CCl)CO

| product | barrier (kcal/mol) | reaction energy (kcal/mol) | kind |
|---|---|---|---|
| C=C=N/C(Cl)=C(\C#CCl)CO | 41.3 ± 0.8 | 3.6 ± 0.8 | ring opening |
| C=C1N=C(Cl)C1=C=CCl.C=O | 45.9 ± 0.8 | 15.6 ± 0.8 | loss of formaldehyde |
| C=O.CC1=NC(Cl)=C1C#CCl | 61.3 ± 0.8 | 42.8 ± 0.8 | loss of formaldehyde |
| CC1=N[C@@]2(Cl)OC[C@@]12C#CCl | 67.0 ± 0.8 | 2.7 ± 0.8 |  |
| C=C1N=C(Cl)C12CO/C2=C/Cl | 74.8 ± 0.8 | -11.8 ± 0.8 |  |
| C=C1N=C(Cl)C1C#CCl.C=O | 93.3 ± 0.8 | 20.9 ± 0.8 | loss of formaldehyde |


# C=NC(=O)O.NNSC(F)=S

| product | barrier (kcal/mol) | reaction energy (kcal/mol) | kind |
|---|---|---|---|
| C=NC(=O)OC(F)(S)SNN | 20.4 ± 0.8 | 2.3 ± 0.8 | addition |
| NNSC1(F)CN=C(O)OS1 | 35.6 ± 0.8 | 2.4 ± 0.8 | [4+2] cycloaddition |
| C=NC(=O)OSC(F)SNN | 50.7 ± 0.8 | 12.7 ± 0.8 | addition |


# CCC(C)/C=N/COC

| product | barrier (kcal/mol) | reaction energy (kcal/mol) | kind |
|---|---|---|---|
| C=NCC(C)CC.C=O | 48.4 ± 0.7 | 15.0 ± 0.6 | loss of formaldehyde |
| C=O.CCC(C)/C=N\C | 72.6 ± 0.7 | 14.7 ± 0.6 | loss of formaldehyde |
| CC/C(C)=C\NCOC | 73.1 ± 0.6 | 1.4 ± 0.6 | [1,3] hydrogen shift |
| C/C=C/C.C=NCOC | 79.3 ± 2.1 | 26.5 ± 0.6 |  |
| [CH2-][OH+]C/N=C/C(C)CC | 91.2 ± 0.6 | 82.8 ± 0.6 | [1,2] hydrogen shift |